Loss of propene, calculated barrier (gas phase, electronic energies; closed-shell steps only; from a machine-learned potential)

barrier in kJ/mol
- C=C(OCC)OCCC → C=CC.CCOC(C)=O: 169 ± 2
- C=CCS/C=C/CN → C=CC.NCC=C=S: 199 ± 2
- C=CCS/C=C/SC → C=CC.CSC=C=S: 194 ± 2
- C=CCS/C=C/c1ccc(C(F)(F)F)cc1 → C=CC.FC(F)(F)c1ccc(C=C=S)cc1: 203 ± 5
- CCCN(C)C#CSP(C)Cl → C=CC.CNC#CSP(C)Cl: 346 ± 3
- C=CCS/C=C\Br → C=CC.S=C=CBr: 196 ± 2